Isomers by computed energy, kcal/mol (gas phase, no zero-point energy; best shapes found; machine-learned potential)

isomer,energy
CSC1=NSCC(C)=C1,0.0
C=C(C)/C=C(/N=S)SC,43.2 ± 2.1
CSC1(N=S)C=C(C)C1,50.8 ± 2.1
CS[C@@]12C=C(C)[C@@H]1N2S,68.3 ± 2.1

---

isomer,energy
C=C(C)C#CC(C)(C)N,0.0
C=C(C)/C=C1/NC1(C)C,3.7 ± 0.6
CC(C)=C=C1CC1(C)N,18.2 ± 0.7
CC(C)(N)C1=C2CC21C,39.6 ± 0.6